Computed reactions and their energies (gas phase, electronic energies; relative to separate molecules; products apart, ions in contact)

COC1ONN1/N=C\F

| product | reaction energy (kcal/mol) |
|---|---|
| COC=O.N=N/N=C\F | -46.6 ± 0.6 |
| COC(N=[N+]=CF)O[NH-] | 24.2 ± 2.1 |
| COC1N=NO1.N=CF | -18.3 ± 0.6 |
| COC1O[NH+]2C(F)[N-]N12 | 57.2 ± 0.6 |

O=N[C@H]1O[C@H]2CN[C@@H]12

| product | reaction energy (kcal/mol) |
|---|---|
| O/N=C\OC1C=NC1 | -20.3 ± 0.6 |
| [O-]/N=C/OC1C=[NH+]C1 | 31.1 ± 2.1 |
| [O-][N+]1=CO[C@H]2CN[C@H]21 | -24.8 ± 0.6 |
| O=CCN/C=C\N=O | -35.4 ± 0.6 |
| C1=CNC1.O=CN=O | 14.2 ± 0.6 |

CCC#CPN.FC1=C=NNC1

| product | reaction energy (kcal/mol) |
|---|---|
| CCC#CP[NH2+]C1(F)[C-]=NNC1 | -9.4 ± 0.8 |
| CCC#C[PH]#[NH+].FC1=C[N-]NC1 | -13.6 ± 2.2 |

C#C/C(C)=C(\C)CSN=O

| product | reaction energy (kcal/mol) |
|---|---|
| C#C[C@](C)(N=O)[C@]1(C)CS1 | 7.8 ± 0.7 |
| C#CC1(C)C(=C)CSN1O | 3.6 ± 0.7 |
| C#C/C(C)=C(\C)C=S.N=O | 27.9 ± 0.7 |
| C#CC1(C)ONSCC1=C | 3.6 ± 0.7 |
| C=C=C(C)C(=C)CSN=O | -1.2 ± 0.7 |
| C#CC(=C)C(=C)C.O=NS | 24.7 ± 0.7 |
| C=C1CC(CSN=O)=C1C | -6.7 ± 0.7 |

N#Cc1ccc(C(Cl)C[O-])cc1

| product | reaction energy (kcal/mol) |
|---|---|
| C=O.N#Cc1ccc([CH-]Cl)cc1 | 9.2 ± 0.8 |
| N#Cc1c[c-]c(C(Cl)CO)cc1 | 9.5 ± 0.8 |
| N#Cc1ccc(CC=O)cc1.[Cl-] | -42.3 ± 0.8 |
| N#Cc1ccc([C-](Cl)CO)cc1 | -5.8 ± 0.8 |
| N#Cc1ccc(C(Cl)[CH-]O)cc1 | 33.7 ± 0.8 |

CO[C@H](O)[C@](C)(N)PC

| product | reaction energy (kcal/mol) |
|---|---|
| CO.CPC(C)(N)C=O | 14.7 ± 0.6 |

CC/C(C1=CC1)=C(/S)Cl

| product | reaction energy (kcal/mol) |
|---|---|
| CCC(C(=S)Cl)=C1CC1 | -19.1 ± 0.6 |

C=C=NC#CSCN

| product | reaction energy (kcal/mol) |
|---|---|
| C=C=NC=C=S.C=N | 11.1 ± 0.6 |
| C=C1N=C=[C-]SC[NH2+]1 | 27.1 ± 0.6 |
| C=C=NC(=C=S)CN | -14.8 ± 0.6 |
| C=C=NC#CS.C=N | 25.6 ± 0.6 |
| NCCC#[N+]C#C[S-] | -0.5 ± 0.8 |
| NCSC1=[C-][N+]#CC1 | 42.9 ± 0.6 |
| C#CN=C=CSCN | 5.8 ± 0.6 |